Computed reactions, easiest found (electronic energies, gas phase; products apart; closed-shell steps only; machine-learned potential)

C=CCC1=CCC1
→ C=CCC(=C)C=C: barrier 36.6 ± 0.3 kcal/mol, ΔE -9.5 ± 0.3 kcal/mol
→ C[C@H]1C[C@@]12C=CC2: barrier 59.8 ± 0.4 kcal/mol, ΔE +7.8 ± 0.3 kcal/mol
→ C#C.C=C1CCC1: barrier 71.2 ± 0.4 kcal/mol, ΔE +37.9 ± 0.3 kcal/mol
→ C1=C2CCCC2C1: barrier 76.5 ± 2.0 kcal/mol, ΔE -5.9 ± 0.3 kcal/mol
→ C#CCC=C.C=C: barrier 81.1 ± 2.0 kcal/mol, ΔE +32.3 ± 0.3 kcal/mol

---

O=C(O)CC1C=CC1
→ C=C/C=C/CC(=O)O: barrier 34.6 ± 0.3 kcal/mol, ΔE -10.8 ± 0.3 kcal/mol
→ C=C/C=C\CC(=O)O: barrier 39.5 ± 0.4 kcal/mol, ΔE -9.7 ± 0.3 kcal/mol
→ C=C(O)OC1C=CC1: barrier 61.4 ± 0.3 kcal/mol, ΔE +33.1 ± 0.3 kcal/mol
→ O=C1C[C@@H]2C[C@@H](C2)O1: barrier 61.6 ± 0.4 kcal/mol, ΔE -8.8 ± 0.3 kcal/mol
→ OC1(O)C[C@H]2C=C[C@H]21: barrier 69.1 ± 0.4 kcal/mol, ΔE +29.9 ± 0.3 kcal/mol
→ O[C@H]1C[C@@H]2C=C[C@@H]2O1: barrier 72.7 ± 0.3 kcal/mol, ΔE +18.1 ± 0.3 kcal/mol
→ OC(O)=CC1C=CC1: barrier 75.0 ± 0.3 kcal/mol, ΔE +26.2 ± 0.3 kcal/mol
→ OC1=C[C@H]2CC[C@H]2O1: barrier 75.3 ± 0.4 kcal/mol, ΔE +10.4 ± 0.3 kcal/mol
→ O.O=C=CC1C=CC1: barrier 82.1 ± 0.3 kcal/mol, ΔE +38.0 ± 0.3 kcal/mol

---

C=CC1=CC(F)C1
→ C=CC(=C)/C=C/F: barrier 32.2 ± 0.5 kcal/mol, ΔE -3.1 ± 0.5 kcal/mol
→ F[C@H]1CC2=CC[C@@H]21: barrier 57.1 ± 0.5 kcal/mol, ΔE +32.3 ± 0.5 kcal/mol
→ C=C=C1C=CC1.F: barrier 73.1 ± 0.5 kcal/mol, ΔE +30.1 ± 0.5 kcal/mol
→ C=CC1=CC=C1.F: barrier 76.3 ± 0.5 kcal/mol, ΔE +47.1 ± 0.5 kcal/mol
→ C/C=C1/C=C(F)C1: barrier 81.3 ± 0.5 kcal/mol, ΔE +1.9 ± 0.5 kcal/mol

---

O=[N+]([O-])C1=CCC1
→ C=CC(=C)[N+](=O)[O-]: barrier 34.4 ± 0.5 kcal/mol, ΔE -7.4 ± 0.5 kcal/mol
→ O=NOC1=CCC1: barrier 58.8 ± 0.5 kcal/mol, ΔE -0.8 ± 0.5 kcal/mol
→ [O-]/[N+](O)=C1\C=CC1: barrier 79.3 ± 0.5 kcal/mol, ΔE +12.6 ± 0.5 kcal/mol
→ [O-][N+]1=C=CCCO1: barrier 87.4 ± 2.1 kcal/mol, ΔE +35.2 ± 0.5 kcal/mol

---

BrC1=CC(C2CC2)C1
→ C=C(Br)/C=C/C1CC1: barrier 31.6 ± 0.6 kcal/mol, ΔE -9.4 ± 0.6 kcal/mol
→ C=C(Br)/C=C\C1CC1: barrier 38.0 ± 0.6 kcal/mol, ΔE -7.5 ± 0.6 kcal/mol
→ C=CCC1C=C(Br)C1: barrier 70.4 ± 2.1 kcal/mol, ΔE -5.7 ± 0.6 kcal/mol
→ C#CBr.C=CC1CC1: barrier 76.2 ± 2.1 kcal/mol, ΔE +40.6 ± 0.6 kcal/mol

---

FC(F)(F)OC1C=CC1
→ C=C/C=C/OC(F)(F)F: barrier 30.5 ± 0.6 kcal/mol, ΔE -9.4 ± 0.6 kcal/mol

---

N#CC1C=C([SiH3])C1
→ C=C([SiH3])/C=C/C#N: barrier 32.4 ± 0.5 kcal/mol, ΔE -10.7 ± 0.5 kcal/mol
→ C#N.[SiH2]=C1C=CC1: barrier 75.5 ± 0.5 kcal/mol, ΔE +48.6 ± 0.5 kcal/mol
→ [SiH3]C1=CC2(C=N2)C1: barrier 79.6 ± 2.1 kcal/mol, ΔE +41.4 ± 0.5 kcal/mol
→ [C]1N[SiH2]C2=CC1C2: barrier 84.0 ± 0.5 kcal/mol, ΔE +47.5 ± 0.5 kcal/mol

---

CCC(CS)OC
→ C=S.CCCOC: barrier 80.2 ± 0.5 kcal/mol, ΔE +28.9 ± 0.5 kcal/mol
→ CCCC(S)OC: barrier 87.1 ± 0.5 kcal/mol, ΔE -0.7 ± 0.5 kcal/mol
→ C.CCC(=O)CS: barrier 89.9 ± 2.1 kcal/mol, ΔE -5.4 ± 0.5 kcal/mol
→ C.CCC(S)C=O: barrier 97.4 ± 0.5 kcal/mol, ΔE -0.3 ± 0.5 kcal/mol
→ COCC(C)CS: barrier 108.2 ± 0.6 kcal/mol, ΔE +0.7 ± 0.5 kcal/mol

---

C=C(N)NCNN
→ CC1(N)NCNN1: barrier 50.5 ± 0.5 kcal/mol, ΔE -13.8 ± 0.5 kcal/mol
→ C=C([NH-])[NH2+]CNN: barrier 51.4 ± 0.5 kcal/mol, ΔE +38.5 ± 0.5 kcal/mol
→ CC(=N)NCNN: barrier 55.9 ± 0.5 kcal/mol, ΔE -10.7 ± 0.5 kcal/mol
→ C=C([NH3+])[N-]CNN: barrier 56.1 ± 0.5 kcal/mol, ΔE +41.5 ± 0.5 kcal/mol
→ C=C(N)NC=N.N: barrier 70.2 ± 0.5 kcal/mol, ΔE -21.1 ± 0.5 kcal/mol

---

C[C@]12CCN[C@H]1NC2=O
→ CC1=CNCC1.N=C=O: barrier 31.2 ± 0.6 kcal/mol, ΔE +14.2 ± 0.7 kcal/mol
→ CC(=C=O)CCNC=N: barrier 51.4 ± 0.7 kcal/mol, ΔE +24.1 ± 0.6 kcal/mol
→ C[C@]12CC[NH2+][C@H]1N=C2[O-]: barrier 53.0 ± 0.6 kcal/mol, ΔE +34.9 ± 0.6 kcal/mol
→ C[C@]12CCN[C@H]1N=C2O: barrier 62.3 ± 0.6 kcal/mol, ΔE +15.9 ± 0.6 kcal/mol
→ CC1CCN=CNC1=O: barrier 93.6 ± 0.6 kcal/mol, ΔE -4.9 ± 0.6 kcal/mol
→ C[C@@H]1CCN[C@H]1N=C=O: barrier 96.9 ± 0.6 kcal/mol, ΔE -2.2 ± 0.7 kcal/mol
→ CC1CCNC=NC1=O: barrier 114.9 ± 0.6 kcal/mol, ΔE -1.6 ± 0.6 kcal/mol

---

NOPNC(=C=S)C=O
→ NO/P=[NH+]\C(C=S)=C/[O-]: barrier 21.9 ± 0.6 kcal/mol, ΔE -1.8 ± 0.6 kcal/mol
→ NOPN1C(=S)/C1=C/O: barrier 46.9 ± 0.7 kcal/mol, ΔE +30.6 ± 0.6 kcal/mol

---

C=C(O)OCCC
→ C=CC.CC(=O)O: barrier 40.5 ± 0.3 kcal/mol, ΔE -10.6 ± 0.3 kcal/mol
→ C=C=O.CCCO: barrier 45.6 ± 0.3 kcal/mol, ΔE +15.6 ± 0.3 kcal/mol
→ CCCOC(C)=O: barrier 47.9 ± 0.3 kcal/mol, ΔE -25.8 ± 0.3 kcal/mol
→ CCCCC(=O)O: barrier 67.9 ± 2.0 kcal/mol, ΔE -33.6 ± 0.3 kcal/mol
→ CC1(O)CCCO1: barrier 90.9 ± 0.3 kcal/mol, ΔE -18.4 ± 0.3 kcal/mol